Calculated reactions, lowest barriers found (gas phase, no zero-point energy; products apart; closed-shell steps only; machine-learned potential)

reaction, barrier, reaction energy (eV)
Cc1ncccc1O -> CC1=NC=CCC1=O | 3.32 ± 0.02 | +0.88 ± 0.02
Cc1ncccc1O -> CC1N=CC=CC1=O | 3.44 ± 0.03 | +0.90 ± 0.02
Cc1ncccc1O -> Cc1[nH+][c-]ccc1O | 3.86 ± 0.02 | +1.97 ± 0.02
Cc1ncccc1O -> C=C1N=CCC=C1O | 3.93 ± 0.02 | +1.22 ± 0.02
Cc1ncccc1O -> CC1=NCC=CC1=O | 4.51 ± 0.02 | +0.75 ± 0.02
COC1=C(CO)CC=N1 -> COC1=NCC=C1CO | 1.14 ± 0.03 | -0.45 ± 0.03
COC1=C(CO)CC=N1 -> COC1=NC=CC1CO | 1.30 ± 0.03 | -0.32 ± 0.03
COC1=C(CO)CC=N1 -> C=C1CC(O)N=C1OC | 2.95 ± 0.03 | -0.58 ± 0.03
COC1=C(CO)CC=N1 -> COC1=NCC/C1=C\O | 3.06 ± 0.03 | -0.52 ± 0.03
COC1=C(CO)CC=N1 -> C=O.COC1=CCC=N1 | 3.07 ± 0.09 | +0.85 ± 0.03
COC1=C(CO)CC=N1 -> CC1(CO)CC=NC1=O | 3.23 ± 0.03 | -1.17 ± 0.03
COC1=C(CO)CC=N1 -> COCC1=C(O)N=CC1 | 3.42 ± 0.03 | -0.10 ± 0.03
COPC(C)OC -> C=COC.COP | 2.29 ± 0.02 | +0.95 ± 0.02
COPC(C)OC -> C/C=P\OC.CO | 2.32 ± 0.02 | +0.34 ± 0.02
COPC(C)OC -> C/C=P/OC.CO | 2.40 ± 0.02 | +0.40 ± 0.02
COPC(C)OC -> C.CO/C=P\OC | 3.53 ± 0.02 | +0.65 ± 0.02
COPC(C)OC -> C=O.COC(C)P | 3.54 ± 0.02 | +1.11 ± 0.02
C1NC2=C1CON2 -> C=C1CN/C1=[NH+]/[O-] | 0.86 ± 0.02 | -0.81 ± 0.02
C1NC2=C1CON2 -> N=C1NCC1C=O | 0.96 ± 0.02 | -3.26 ± 0.02
C1NC2=C1CON2 -> C=C1CONC1=N | 1.09 ± 0.02 | -1.92 ± 0.02
C1NC2=C1CON2 -> C1[NH2+]C2=C1CO[N-]2 | 2.85 ± 0.02 | +1.40 ± 0.02
CCC(=N)C#CCCl -> CCC(N)=C=C=CCl | 2.43 ± 0.03 | +0.35 ± 0.02
CCC(=N)C#CCCl -> C=C.N=C=C=CCCl | 2.63 ± 0.03 | +1.58 ± 0.02
CCC(=N)C#CCCl -> C=C=C=C(CC)NCl | 3.21 ± 0.09 | +1.53 ± 0.02
CCC(=N)C#CCCl -> C#CCCl.CCC#N | 3.53 ± 0.02 | +0.38 ± 0.02
CCC(=N)C#CCCl -> NC1(C#CCCl)CC1 | 3.82 ± 0.09 | +0.58 ± 0.02
CCC(=N)C#CCCl -> C/C=C(/N)C#CCCl | 3.82 ± 0.02 | +0.07 ± 0.02
CCC(=N)C#CCCl -> C#CCCl.CC=C=N | 3.99 ± 0.02 | +1.57 ± 0.02
CCC(=N)C#CCCl -> CC.N#CC#CCCl | 4.52 ± 0.03 | +0.42 ± 0.02
C1CC2CN=C2N1 -> C=NC1=CCCN1 | 1.16 ± 0.02 | -0.53 ± 0.02
C1CC2CN=C2N1 -> C=CCCNC#N | 2.34 ± 0.02 | -0.60 ± 0.02
C1CC2CN=C2N1 -> C1CC2CNC2=N1 | 2.98 ± 0.02 | -0.17 ± 0.02
C#CCC(C)C(=O)N=[N+]=[N-] -> C#CCC(C)c1nnno1 | 0.79 ± 0.03 | +0.57 ± 0.03
C#CCC(C)C(=O)N=[N+]=[N-] -> C#CCC(C)N=C=O.N#N | 1.16 ± 0.03 | -2.38 ± 0.03
C#CCC(C)C(=O)N=[N+]=[N-] -> C[C@@H]1C=C=CO[C@H]1N=[N+]=[N-] | 3.77 ± 0.03 | +1.69 ± 0.03
C#CCC(C)C(=O)N=[N+]=[N-] -> C#C/N=[N+]1\CC(C)C([O-])=N1 | 6.12 ± 0.09 | +0.86 ± 0.03
C=C/C(=C/C)CO -> CC1CC=C1CO | 1.94 ± 0.01 | +0.39 ± 0.01
C=C/C(=C/C)CO -> C=CC(=C)C=C.O | 2.90 ± 0.01 | +0.49 ± 0.01
C=C/C(=C/C)CO -> C=CC1(CC)CO1 | 3.09 ± 0.02 | +0.46 ± 0.01
C=C/C(=C/C)CO -> C/C=C1\COC1C | 3.14 ± 0.01 | +0.42 ± 0.01
C=C/C(=C/C)CO -> C/C=C1/CCOC1 | 3.24 ± 0.01 | -0.29 ± 0.01
C=C/C(=C/C)CO -> C=C/C=C/C.C=O | 3.83 ± 0.01 | +0.78 ± 0.01